Loss of isocyanic acid, calculated reaction energy and barrier (gas phase, no zero-point energy; reactants and products apart; closed-shell steps only; ±0.03 eV)

(reaction energy, barrier; eV)
- Br.CC(C)(C)CC(N)=O → Br.CC(C)(C)C.N=C=O: 0.64, 2.60
- Cc1ccc(CC(N)=O)cc1.Cl → Cc1ccc(C)cc1.Cl.N=C=O: 0.71, 2.69
- CC#CC(C)(CC)C(N)=O → CC=C=C(C)CC.N=C=O: 0.81, 2.71
- CCC(CCS)C(=N)O → CCCCCS.N=C=O: 0.20, 3.79
- C[C@H](C(N)=O)[C@@H](C)NO → CCC(C)NO.N=C=O: 0.79, 3.90
- O=C1NCCO1 → C1CO1.N=C=O: 1.98, 4.36